Isomers by computed energy, kcal/mol (gas phase, electronic energies; best shapes found; ±0.6 kcal/mol)

isomer,energy
C=CC(N=C)C(C)C,0.0
C/N=C1\CC1C(C)C,13.9
C#CC(NC)C(C)C,16.6
C=C1C(C(C)C)N1C,18.6
[CH2-][N+]1=C(C)C1C(C)C,49.1